Easiest reactions found, calculated (electronic energies, gas phase; reactants and products apart; closed-shell steps only; machine-learned potential)

From C=N[C@]1(NOC)OCO[C@H]1N

| product | barrier (kJ/mol) | reaction energy (kJ/mol) | kind |
|---|---|---|---|
| C=N/C(=N\OC)C(N)OCO | 198 ± 3 | 4 ± 3 |  |
| C=NC(C=N)(NOC)OCO | 245 ± 3 | 63 ± 3 |  |

From CNC(/N=C/N)C(C)C

| product | barrier (kJ/mol) | reaction energy (kJ/mol) | kind |
|---|---|---|---|
| CNC(NC=N)C(C)C | 200 ± 3 | 0 ± 3 | [1,3] hydrogen shift |
| C=N.CC(C)/C=N/CN | 252 ± 3 | 122 ± 3 |  |
| CNCC(C)C.N#CN | 329 ± 9 | 69 ± 3 |  |

From CO/C=C/NO.CS/N=C/O

| product | barrier (kJ/mol) | reaction energy (kJ/mol) | kind |
|---|---|---|---|
| COC(CNO)N(C=O)SC | 112 ± 3 | -135 ± 3 | addition |